Computed reactions, easiest found (gas phase, no zero-point energy; reactants and products apart; closed-shell steps only)

{
 "reactant": "C/N=C(\\F)N=N.CC(CO)NS",
 "reactions_kcal_mol": [
  {
   "product": "C/N=C(\\F)[N-][NH2+][C@H](O)[C@H](C)NS",
   "reaction_energy": -20,
   "barrier": 36,
   "error": 2,
   "type": "addition"
  },
  {
   "product": "CN/C(F)=N\\NC(C)(CO)NS",
   "reaction_energy": -30,
   "barrier": 47,
   "error": 2,
   "type": "addition"
  }
 ]
}

{
 "reactant": "CCCOC1(C)CCS1",
 "reactions_kcal_mol": [
  {
   "product": "C=C(CCS)OCCC",
   "reaction_energy": 2,
   "barrier": 44,
   "error": 1
  },
  {
   "product": "CCCO/C(C)=C/CS",
   "reaction_energy": 2,
   "barrier": 53,
   "error": 1
  },
  {
   "product": "C=C.CCCOC(C)=S",
   "reaction_energy": 14,
   "barrier": 66,
   "error": 1,
   "type": "retro-[2+2] cycloaddition"
  }
 ]
}

{
 "reactant": "C=CC=C.COC(=O)/C=C/CC#N",
 "reactions_kcal_mol": [
  {
   "product": "C=CC(C)N=C=C/C=C/C(=O)OC",
   "reaction_energy": 2,
   "barrier": 37,
   "error": 1,
   "type": "addition"
  }
 ]
}

{
 "reactant": "CCS/C(=N/N)C(C)CC",
 "reactions_kcal_mol": [
  {
   "product": "CCS/C(=[NH+]/[NH-])C(C)CC",
   "reaction_energy": 20,
   "barrier": 69,
   "error": 1,
   "type": "[1,2] hydrogen shift"
  },
  {
   "product": "C/C=C(/N=N)SCC.CC",
   "reaction_energy": 28,
   "barrier": 70,
   "error": 1,
   "type": "loss of ethane"
  }
 ]
}

{
 "reactant": "CCB(CC)[SiH2]SC",
 "reactions_kcal_mol": [
  {
   "product": "CCBC(C)[SiH2]SC",
   "reaction_energy": -7,
   "barrier": 33,
   "error": 1
  },
  {
   "product": "CCB(C)C[SiH2]SC",
   "reaction_energy": -23,
   "barrier": 43,
   "error": 1
  },
  {
   "product": "C/C=B/[SiH2]SC.CC",
   "reaction_energy": 41,
   "barrier": 54,
   "error": 1,
   "type": "loss of ethane"
  }
 ]
}

{
 "reactant": "C=CC(=O)OC.[N-]=[N+]=N",
 "reactions_kcal_mol": [
  {
   "product": "COC(=O)C1CNN=N1",
   "reaction_energy": -22,
   "barrier": 17,
   "error": 1,
   "type": "[3+2] cycloaddition"
  },
  {
   "product": "COC(=O)C1CN=NN1",
   "reaction_energy": -24,
   "barrier": 20,
   "error": 1,
   "type": "[3+2] cycloaddition"
  },
  {
   "product": "COC(=O)C(C)N=[N+]=[N-]",
   "reaction_energy": -18,
   "barrier": 26,
   "error": 1,
   "type": "addition"
  },
  {
   "product": "COC(=O)CCN=[N+]=[N-]",
   "reaction_energy": -19,
   "barrier": 27,
   "error": 1,
   "type": "addition"
  },
  {
   "product": "CO.[N-]=[N+]=NCC=C=O",
   "reaction_energy": 24,
   "barrier": 43,
   "error": 1
  }
 ]
}